Calculated reaction energies (gas phase, no zero-point energy; relative to the pair in contact; products in contact; from a machine-learned potential)

FC(F)(F)C1=[CH:1]C1.[BH4-:2]>>FC(F)(F)[C-]1C[CH2:1]1.[BH3:2]
broken B2-H3; formed C1-H3
ΔE -0.1 ± 0.6 kcal/mol

FC(F)(F)[C:1]1=CC1.[BH4-:2]>>FC(F)(F)[CH:1]1[CH-]C1.[BH3:2]
broken B2-H3; formed C1-H3
ΔE +11.3 ± 0.6 kcal/mol

FC(F)(F)[C:1]1=C[CH2:2]1.[BH4-:3]>>FC(F)(F)/[C-:1]=C/[CH3:2].[BH3:3]
broken C1-C2, B3-H4; formed C2-H4
ΔE -6.1 ± 0.6 kcal/mol

FC(F)(F)O[C:2]1=[CH:1]C1.[BH4-:3]>>FC(F)(F)O[C:2]C[CH2:1][BH3-:3]
broken C1-C2, B3-H4; formed C1-B3, C1-H4
ΔE -18.9 ± 0.7 kcal/mol

CC(=O)[C:1]1=C[CH2:2]1.[Br-:3]>>CC([O-])=[C:1]=C[CH2:2][Br:3]
broken C1-C2; formed C2-Br3
ΔE +12.5 ± 0.5 kcal/mol

CC(=O)C1=[CH:1][CH2:2]1.[Br-:3]>>CC(=O)/C(=[CH:1]\[Br:3])[CH2-:2]
broken C1-C2; formed C1-Br3
ΔE +15.2 ± 0.5 kcal/mol

CC(=O)[C:1]1=C[CH2:2]1.[Br-:3]>>C/C([O-])=[C:1](/C=[CH2:2])[Br:3]
broken C1-C2; formed C1-Br3
ΔE -10.2 ± 0.5 kcal/mol

CC(=O)C1=[CH:1][CH2:2]1.[Br-:3]>>CC(=O)C(=[CH-:1])[CH2:2][Br:3]
broken C1-C2; formed C2-Br3
ΔE +21.6 ± 0.5 kcal/mol

CC(=O)C1=[CH:1][CH2:2]1.[Br-:3]>>CC(=O)/C(=[CH:1]/[Br:3])[CH2-:2]
broken C1-C2; formed C1-Br3
ΔE +12.6 ± 0.5 kcal/mol

FC(F)(F)c1ccc([C:1]2=C[CH2:2]2)cc1.[Br-:3]>>FC(F)(F)c1ccc(/[C-:1]=C\[CH2:2][Br:3])cc1
broken C1-C2; formed C2-Br3
ΔE +16.3 ± 1.0 kcal/mol

FC(F)(F)c1ccc([C:1]2=C[CH2:2]2)cc1.[Br-:3]>>FC(F)(F)c1ccc([C-:1](C=[CH2:2])[Br:3])cc1
broken C1-C2; formed C1-Br3
ΔE -3.9 ± 1.0 kcal/mol

F[C:2](F)(F)[c:1]1ccc(C2=CC2)cc1.[Br-:3]>>C1=C(c2cc[c:1]([Br:3])cc2)C1.F[C-:2](F)F
broken C1-C2; formed C1-Br3
ΔE +71.3 ± 1.1 kcal/mol

Fc1ccc([C:1]2=C[CH2:2]2)cc1.[Br-:3]>>Fc1ccc([C-:1](C=[CH2:2])[Br:3])cc1
broken C1-C2; formed C1-Br3
ΔE +4.2 ± 0.8 kcal/mol

C1=C([S:1][CH3:2])C1.[Br-:3]>>C1=C([S-:1])C1.[CH3:2][Br:3]
broken S1-C2; formed C2-Br3
ΔE +22.1 ± 0.4 kcal/mol

CSC1=[CH:1][CH2:2]1.[Br-:3]>>CS/C(=[CH:1]\[Br:3])[CH2-:2]
broken C1-C2; formed C1-Br3
ΔE +16.1 ± 0.5 kcal/mol

CS[C:1]1=C[CH2:2]1.[Br-:3]>>CS/[C:1](=C\[CH2-:2])[Br:3]
broken C1-C2; formed C1-Br3
ΔE +8.9 ± 0.5 kcal/mol

CSC1=[CH:1][CH2:2]1.[Br-:3]>>CS/C(=[CH:1]/[Br:3])[CH2-:2]
broken C1-C2; formed C1-Br3
ΔE +14.5 ± 0.5 kcal/mol

CC(=O)CC1=[CH:1][CH2:2]1.[Br-:3]>>CC(=O)CC(=[CH-:1])[CH2:2][Br:3]
broken C1-C2; formed C2-Br3
ΔE +28.0 ± 0.7 kcal/mol

CC(=O)CC1=[CH:1][CH2:2]1.[Br-:3]>>CC(=O)C/C(=[CH:1]\[Br:3])[CH2-:2]
broken C1-C2; formed C1-Br3
ΔE +14.7 ± 0.7 kcal/mol

FC1=[CH:1][CH2:2]1.[Br-:3]>>F/C(=[CH:1]\[Br:3])[CH2-:2]
broken C1-C2; formed C1-Br3
ΔE +3.9 ± 0.4 kcal/mol

F[C:1]1=C[CH2:2]1.[Br-:3]>>F/[C-:1]=C/[CH2:2][Br:3]
broken C1-C2; formed C2-Br3
ΔE +10.2 ± 0.4 kcal/mol

FC1=[CH:1][CH2:2]1.[Br-:3]>>F/C(=[CH:1]/[Br:3])[CH2-:2]
broken C1-C2; formed C1-Br3
ΔE +2.9 ± 0.4 kcal/mol

F[C:1]1=C[CH2:2]1.[Br-:3]>>F/[C:1](=C\[CH2-:2])[Br:3]
broken C1-C2; formed C1-Br3
ΔE +7.6 ± 0.4 kcal/mol